Easiest reactions found, calculated (gas phase, electronic energies; products apart; ±0.013 eV)

{"reactant": "CC1(C)COC1O", "reactions_ev": [{"product": "CC(C)(C=O)CO", "barrier": 1.77, "reaction_energy": -0.53}, {"product": "C=C(C)C.O=CO", "barrier": 2.3, "reaction_energy": -0.36, "type": "retro-[2+2] cycloaddition"}, {"product": "C=O.CC(C)=CO", "barrier": 2.52, "reaction_energy": 0.75, "type": "retro-[2+2] cycloaddition"}, {"product": "CC(C)COC=O", "barrier": 3.41, "reaction_energy": -0.95}]}

* * *

{"reactant": "C[C@@H]1CCC[C@@H]2C=C12", "reactions_ev": [{"product": "C=CCC1C/C1=C\\C", "barrier": 2.17, "reaction_energy": 0.03}]}